Loss of hydrogen chloride: 10 computed examples (gas phase, no zero-point energy; relative to separate molecules; closed-shell steps only; from a machine-learned potential, ±0.6 kcal/mol)

barrier in kcal/mol
CN(CCCl)N=O → C=CN(C)N=O.Cl: 65.1
CCC[C@@H](C)[C@@H](CCl)[C@H](C)Cl → C/C=C(\CCl)C(C)CCC.Cl: 61.4
CCC(Cl)=C=C(C)C → C=C(C)C#CCC.Cl: 46.5
COC(C)(Br)CCCl → C=CC(C)(Br)OC.Cl: 64.2
O=C1PCC1Cl → Cl.O=C1C2CP12: 60.3
CS[C@@H](N)C[C@@](O)(Cl)SN → CSC(N)CC(=O)SN.Cl: 24.6
CCC#CC(Cl)CCO → CCC#C/C=C/CO.Cl: 49.6
C=NC(O)O.O=C=C(F)NCl → C=NC(O)O.Cl.O=C1N=C1F: 8.6
CCC(F)C(=S)C(=O)Cl → Cl.O=C1CCC(F)C1=S: 65.0
CCC#CC(Cl)CCO → CC=C=C=CCCO.Cl: 54.6